Easiest reactions found, calculated (gas phase, no zero-point energy; reactants and products apart; closed-shell steps only; machine-learned potential)

From C#CC(CN)SC
  C=C=CCN.C=S   barrier 45 ± 1 kcal/mol, ΔE 25 ± 1 kcal/mol
  C=C=CSC.C=N   barrier 50 ± 1 kcal/mol, ΔE 21 ± 1 kcal/mol
  C#CC(=C)SC.N   barrier 60 ± 1 kcal/mol, ΔE 12 ± 1 kcal/mol  (loss of ammonia)
  C#C[CH-][SH+]C.C=N   barrier 69 ± 1 kcal/mol, ΔE 71 ± 1 kcal/mol
  C=C1NCC1SC   barrier 75 ± 1 kcal/mol, ΔE -9 ± 1 kcal/mol
  C[S+]1[C-]2CNCC21   barrier 78 ± 2 kcal/mol, ΔE 29 ± 1 kcal/mol
  C#CC(N)CSC   barrier 83 ± 1 kcal/mol, ΔE 0 ± 1 kcal/mol
From C1[C@H]2N[C@@H]1P2.C=CC12C=C1N2
  C=CC1=C[C@H](P2[C@H]3C[C@@H]2N3)N1   barrier 2 ± 1 kcal/mol, ΔE -73 ± 1 kcal/mol
From CC#CN=C=C=C(C)CC
  CC/C(C)=C1/[C]N=C=C1C   barrier 64 ± 2 kcal/mol, ΔE 25 ± 1 kcal/mol  (ring closure (ring of 5))
  C=C=C=NC=C=C(C)CC   barrier 74 ± 1 kcal/mol, ΔE 1 ± 1 kcal/mol  ([1,5] hydrogen shift)
From O=CC1=C(F)OCCO1
  C=C.O=CC(=O)C(=O)F   barrier 48 ± 2 kcal/mol, ΔE 10 ± 1 kcal/mol  (retro-[4+2] cycloaddition)
  C=COC(F)C(=O)C=O   barrier 79 ± 1 kcal/mol, ΔE 9 ± 1 kcal/mol
  O=CC(F)=C1OCCO1   barrier 122 ± 1 kcal/mol, ΔE 2 ± 1 kcal/mol